Lowest calculated barriers found (gas phase, electronic energies; ±0.019 eV)

# CC#C/C=C/C=[O+]/C(C)(C)C

| product | reaction energy (eV) | barrier (eV) | kind |
|---|---|---|---|
| CC#C/C=C/C=[O+]/CC(C)C | 0.42 | 1.90 |  |